Calculated reactions, lowest barriers found (gas phase, electronic energies; reactants and products apart; closed-shell steps only; machine-learned potential)

product, barrier, reaction energy (eV)

Reactions of C1=C(N2CN2)C1
C=CC#N.C=N	1.55 ± 0.02	-2.89 ± 0.02
C=[NH+][N-]C1=CC1	1.59 ± 0.02	-0.23 ± 0.02
[CH2-]C1=C[NH+]2CN12	1.87 ± 0.09	1.05 ± 0.02
Reactions of C[C@@]12CCC(=N)[C@@H]1CN2
C=CC(=N)CCC(C)=N	2.32 ± 0.09	0.02 ± 0.03
C=N.CC1=CC(=N)CC1	2.39 ± 0.09	0.47 ± 0.03
CC1=CCC(=N)C1CN	3.03 ± 0.03	-0.37 ± 0.03
CC[C@@]1(C)NC[C@H]1C#N	4.10 ± 0.03	-0.01 ± 0.03
Reactions of CC1COP1.N=C(F)C(F)Cl
C[C@@H]1COP1N[C@H](F)[C@H](F)Cl	1.93 ± 0.03	-1.53 ± 0.03
Reactions of C/C=C(/C)OCl.N#CC1=C(S)C1
CC(=O)[C@@H](C)[C@@]1(S)C[C@]1(Cl)C#N	0.72 ± 0.09	-4.06 ± 0.04
C=C(OCl)[C@@H](C)[C@@]1(S)C[C@@H]1C#N	0.92 ± 0.04	-1.95 ± 0.04
C=C[C@@](C)(OCl)[C@]1(S)C[C@H]1C#N	1.07 ± 0.04	-1.84 ± 0.04
C=CC(C)(OCl)C(=N)C1=C(S)C1	1.80 ± 0.04	-0.27 ± 0.04
Reactions of CC(=O)P(C)OC=S
CC(=O)P(C)SC=O	1.01 ± 0.02	-0.33 ± 0.02
C=PC(C)=O.O=CS	2.12 ± 0.02	1.48 ± 0.02
C=C1OC(S)OP1C	2.16 ± 0.03	0.37 ± 0.02
C/P=C(/C)O.O=C=S	2.70 ± 0.02	0.05 ± 0.02
C=C(O)P(C)OC=S	2.97 ± 0.02	0.51 ± 0.02
C=C1OSCOP1C	3.04 ± 0.03	1.17 ± 0.02
Reactions of C=NC(C)(N)ONCC
C=NC(C)=N.CCNO	2.06 ± 0.03	0.63 ± 0.03
C=NC(=C)N.CCNO	2.11 ± 0.03	0.87 ± 0.03
C=NC(C)(N)O.CC=N	2.51 ± 0.03	-1.06 ± 0.03
C=NC(=C)ONCC.N	3.40 ± 0.03	0.89 ± 0.03
Reactions of CC(N)CCCP
C=CCC(C)N.P	3.17 ± 0.02	1.07 ± 0.02
C=CCCCP.N	3.17 ± 0.02	0.72 ± 0.02
C/C=C/CCP.N	3.28 ± 0.02	0.63 ± 0.02
C.N=CCCCP	3.78 ± 0.09	0.67 ± 0.02
C=P.CCC(C)N	3.86 ± 0.09	1.03 ± 0.02
Reactions of C=C/C(Cl)=C\CC
C/C=C/C(Cl)=C\C	1.69 ± 0.02	-0.13 ± 0.02
C=C[C@@]1(Cl)C[C@H]1C	3.05 ± 0.02	0.41 ± 0.02